Computed activation energies (gas phase, no zero-point energy; closed-shell steps only; from a machine-learned potential, ±0.8 kcal/mol)

CN[C@]1(C)C=NOC(=O)[C@H]1N
- CN[C@]1(C)C(=N)OC(=O)[C@H]1N: barrier 65 kcal/mol